Calculated relative energies of isomers, kJ/mol (gas phase, electronic energies; best shapes found; from a machine-learned potential, ±1 kJ/mol)

| isomer | energy |
|---|---|
| C[OH+]CCC=O | 0 |
| C/[O+]=C/CCO | 21 |
| C[O+]1CCC1O | 42 |
| COCCC=[OH+] | 56 |
| C=[O+]CCCO | 57 |
| [CH]OCCC[OH2+] | 293 |